Computed reactions and their energies (gas phase, no zero-point energy; products apart; closed-shell steps only; machine-learned potential, ±2 kJ/mol)

{"reactant": "COC(=S)C1(N)CC1", "reactions_kj_mol": [{"product": "CSC(=O)C1(N)CC1", "reaction_energy": -60, "type": "[1,3] shift of a group"}, {"product": "C=CC(N)C(=S)OC", "reaction_energy": -1}, {"product": "C/C=C(/N)C(=S)OC", "reaction_energy": -27}, {"product": "COC1(S)NC12CC2", "reaction_energy": 162}, {"product": "CO.S=C1NC12CC2", "reaction_energy": 240, "type": "loss of methanol"}]}


{"reactant": "C1CC2CN(CO2)O1", "reactions_kj_mol": [{"product": "OCCC1CN=CO1", "reaction_energy": -163}, {"product": "C1C[C@H]2CN[C@@H](O1)O2", "reaction_energy": -167}, {"product": "OCN1CC=CCO1", "reaction_energy": 17}, {"product": "[CH]/N=C\\C(O)CCO", "reaction_energy": 53}, {"product": "C=CC1CN(O)CO1", "reaction_energy": 37}]}


{"reactant": "C=C(C)/C(C)=C(/C)Cl", "reactions_kj_mol": [{"product": "C=C=C(C)C(=C)C.Cl", "reaction_energy": 112, "type": "loss of hydrogen chloride"}]}


{"reactant": "CC(N)C(=O)C=C=C=O", "reactions_kj_mol": [{"product": "C[C@H]1N[C@H](C=C=O)C1=O", "reaction_energy": -27}, {"product": "CC1NC(=O)C=CC1=O", "reaction_energy": -223}, {"product": "N[C@H]1C[C@]1(O)C=C=C=O", "reaction_energy": 64}, {"product": "CC(N)C(O)=C=C=C=O", "reaction_energy": 75, "type": "[1,3] hydrogen shift"}]}


{"reactant": "CC(C)CNCCl", "reactions_kj_mol": [{"product": "C=NCC(C)C.Cl", "reaction_energy": 76, "type": "loss of hydrogen chloride"}, {"product": "C=N.CC(C)CCl", "reaction_energy": 85}, {"product": "C=C(C)C.NCCl", "reaction_energy": 69}]}


{"reactant": "CC1=CCCOC1(C)Br", "reactions_kj_mol": [{"product": "Br.C=C1OCCC=C1C", "reaction_energy": 90, "type": "loss of hydrogen bromide"}, {"product": "Br.CC1=C(C)OCC=C1", "reaction_energy": 93, "type": "loss of hydrogen bromide"}, {"product": "CC1=CCCOC1CBr", "reaction_energy": 34}, {"product": "C=C/C=C(/C)C(C)(O)Br", "reaction_energy": 66}]}